Lowest calculated barriers found (gas phase, electronic energies; products apart; closed-shell steps only; machine-learned potential)

Reactions of COC(C)(O)SC(N)=C=O
- COC(C)=O.[NH2+]=CC([O-])=S: ΔE -5.6 ± 0.7 kcal/mol   barrier 27.1 ± 0.7 kcal/mol
- COC(C)=O.NC(=S)C=O: ΔE -26.5 ± 0.7 kcal/mol   barrier 28.9 ± 0.7 kcal/mol
- COC(C)=O.NC(S)=C=O: ΔE -0.2 ± 0.7 kcal/mol   barrier 37.2 ± 0.7 kcal/mol
- COC(C)(O)[S+]=C=C(N)[O-]: ΔE 14.1 ± 0.7 kcal/mol   barrier 38.2 ± 0.7 kcal/mol
- CC(=O)SC(N)=C=O.CO: ΔE 6.3 ± 0.7 kcal/mol   barrier 43.6 ± 0.7 kcal/mol
- C=C(O)OC.NC(=S)C=O: ΔE -0.5 ± 0.7 kcal/mol   barrier 50.2 ± 0.7 kcal/mol

Reactions of BrCC1CCOCC1
- Br.C=C1CCOCC1: ΔE 20.2 ± 0.6 kcal/mol   barrier 57.3 ± 0.6 kcal/mol
- CC1(Br)CCOCC1: ΔE -3.7 ± 0.6 kcal/mol   barrier 59.6 ± 0.6 kcal/mol
- BrC1CCCOCC1: ΔE 4.4 ± 0.6 kcal/mol   barrier 70.8 ± 0.6 kcal/mol
- C[C@@H]1CCO[C@H](Br)C1: ΔE -1.8 ± 0.6 kcal/mol   barrier 79.1 ± 0.6 kcal/mol
- C=CC(CBr)CCO: ΔE 16.2 ± 0.6 kcal/mol   barrier 83.0 ± 0.6 kcal/mol
- CCC(CBr)CC=O: ΔE 1.4 ± 0.6 kcal/mol   barrier 91.5 ± 2.1 kcal/mol
- Br.C1C[C@@H]2C[C@@H]2CO1: ΔE 30.1 ± 0.6 kcal/mol   barrier 94.3 ± 2.1 kcal/mol

Reactions of CO[C@@H](N)[C@](C)(O)/C(N)=C\O
- CC(O)(C=N)/C(N)=C\O.CO: ΔE 15.2 ± 0.8 kcal/mol   barrier 62.2 ± 0.8 kcal/mol
- CO[C@@H](N)[C@H](C)O.N=C=CO: ΔE 38.5 ± 0.8 kcal/mol   barrier 116.9 ± 0.8 kcal/mol

Reactions of CC#C[C@@]1(Cl)C[C@H]1F
- CC#C/C(Cl)=C(/C)F: ΔE -15.5 ± 0.6 kcal/mol   barrier 59.6 ± 0.6 kcal/mol
- CC#C/C(Cl)=C(\C)F: ΔE -16.3 ± 0.6 kcal/mol   barrier 61.0 ± 0.6 kcal/mol
- CC#CC1=CC1F.Cl: ΔE 28.0 ± 0.6 kcal/mol   barrier 66.4 ± 0.6 kcal/mol
- CC#CC1(Cl)C=C1.F: ΔE 30.4 ± 0.6 kcal/mol   barrier 98.2 ± 0.6 kcal/mol

Reactions of C=C(C)OC=[N+]=C=C(C)[O-]
- CC(=O)C#N.[CH]OC(=C)C: ΔE 35.4 ± 0.7 kcal/mol   barrier 38.9 ± 0.7 kcal/mol

Reactions of COC(=O)C(C)[O-]
- COC(C)([O-])C=O: ΔE 3.2 ± 0.3 kcal/mol   barrier 25.4 ± 0.3 kcal/mol
- [CH2-]C(O)C(=O)OC: ΔE 23.3 ± 0.3 kcal/mol   barrier 39.3 ± 0.3 kcal/mol
- CO/C([O-])=C(/C)O: ΔE 4.3 ± 0.3 kcal/mol   barrier 46.1 ± 0.4 kcal/mol

Reactions of C#CCC(C)(CC)OCN
- C=C(CC)OCN.C=C=C: ΔE 19.2 ± 0.7 kcal/mol   barrier 63.3 ± 0.7 kcal/mol
- C#CC/C(C)=C\C.NCO: ΔE 16.4 ± 0.7 kcal/mol   barrier 72.8 ± 0.7 kcal/mol
- C#CCC(C)(N)CC.C=O: ΔE 13.8 ± 0.7 kcal/mol   barrier 75.7 ± 0.7 kcal/mol
- CCC1(C)C/C(=C/N)CO1: ΔE -32.1 ± 0.7 kcal/mol   barrier 82.4 ± 2.1 kcal/mol
- CCC1(C)CC=CNCO1: ΔE -27.1 ± 0.7 kcal/mol   barrier 84.7 ± 2.1 kcal/mol

Reactions of CN(C)C1(C)OCCO1
- C=C(OCCO)N(C)C: ΔE 16.6 ± 0.6 kcal/mol   barrier 48.8 ± 0.7 kcal/mol
- CC(=O)OCCN(C)C: ΔE -12.0 ± 0.6 kcal/mol   barrier 64.7 ± 0.6 kcal/mol
- C=C1OCCO1.CNC: ΔE 26.7 ± 0.6 kcal/mol   barrier 71.6 ± 0.6 kcal/mol
- C=NC.CCOC(C)=O: ΔE 1.3 ± 0.7 kcal/mol   barrier 90.2 ± 0.7 kcal/mol
- C/N=C(/C)OCCOC: ΔE 12.8 ± 0.6 kcal/mol   barrier 96.1 ± 0.7 kcal/mol
- CN(C)CC1OCCO1: ΔE 11.3 ± 0.6 kcal/mol   barrier 119.7 ± 0.7 kcal/mol

Reactions of O=C1CCN1CBr
- C=NCCC(=O)Br: ΔE 6.1 ± 0.5 kcal/mol   barrier 35.8 ± 0.5 kcal/mol
- C=C.O=C=NCBr: ΔE 19.6 ± 0.5 kcal/mol   barrier 57.4 ± 0.5 kcal/mol
- C=C=O.C=NCBr: ΔE 37.2 ± 0.5 kcal/mol   barrier 70.3 ± 0.5 kcal/mol
- C=NC(=O)CCBr: ΔE 5.0 ± 0.5 kcal/mol   barrier 71.3 ± 0.5 kcal/mol
- O=C=CCNCBr: ΔE 15.3 ± 0.5 kcal/mol   barrier 83.5 ± 0.5 kcal/mol
- O=CC/C=N/CBr: ΔE 15.6 ± 0.5 kcal/mol   barrier 86.3 ± 0.5 kcal/mol
- OC1=CCN1CBr: ΔE 30.4 ± 0.5 kcal/mol   barrier 88.9 ± 0.5 kcal/mol

Reactions of O=C1CC=CO1
- O=CC1CC1=O: ΔE 39.6 ± 0.3 kcal/mol   barrier 55.2 ± 0.3 kcal/mol
- O=C=CCC=O: ΔE 21.2 ± 0.3 kcal/mol   barrier 59.9 ± 0.3 kcal/mol
- O=C/C=C\C=O: ΔE 22.3 ± 0.3 kcal/mol   barrier 61.4 ± 0.2 kcal/mol
- Oc1ccco1: ΔE 10.2 ± 0.2 kcal/mol   barrier 76.2 ± 0.2 kcal/mol

Reactions of CCCN1OCCC=C1C
- CCC/[N+]([O-])=C(\C)C1CC1: ΔE 14.6 ± 0.7 kcal/mol   barrier 50.6 ± 2.1 kcal/mol

Reactions of C=C1COCC(CC)C1=C=O
- CCC1COCC2=C1C(=O)C2: ΔE -0.4 ± 0.4 kcal/mol   barrier 29.5 ± 0.4 kcal/mol
- CC1=C2C(=O)[C@@H](C)[C@H]2COC1: ΔE -2.0 ± 0.4 kcal/mol   barrier 67.6 ± 2.1 kcal/mol
- CC1=C2C(=O)CCC2COC1: ΔE -26.3 ± 0.5 kcal/mol   barrier 80.8 ± 0.4 kcal/mol
- CCC1=C2C(=O)C2(C)COC1: ΔE 31.2 ± 0.4 kcal/mol   barrier 84.5 ± 2.0 kcal/mol